Calculated reaction energies (gas phase, electronic energies; reactants and products apart; closed-shell steps only; from a machine-learned potential, ±0.6 kcal/mol)

**CC(=S)SSN.NC(Cl)C(=O)O**
- C=C(SSN)SC(O)(O)C(N)Cl: energy change +12.6 kcal/mol
**COCSSCC(F)F**
- COCSS/C=C/F.F: energy change +20.7 kcal/mol
- COCSS/C=C\F.F: energy change +21.7 kcal/mol
- COCS.FC(F)C=S: energy change +31.8 kcal/mol
- COC=S.FC(F)CS: energy change +11.6 kcal/mol
- COCSSC(F)CF: energy change +9.4 kcal/mol
- C.O=CSSCC(F)F: energy change -5.8 kcal/mol
- C=S.CO.F/C=C\SF: energy change +71.1 kcal/mol